Computed reactions and barriers (gas phase, electronic energies; machine-learned potential, ±0.4 kcal/mol)

reactant: N[Si@H:1]1[C@@H]2C[C@@H:2]21
product: [NH2+]=[Si-:1]C1C[CH2:2]1
bonds: broken Si1–C2, Si1–H3; formed C2–H3
barrier: 40.9 kcal/mol
reaction energy: -6.7 kcal/mol

reactant: N[Si@@H:1]1[C@H:2]2C[C@@H:3]12
product: N[SiH:1]=[C:2]1C[CH2:3]1
bonds: broken Si1–C3, C2–H4; formed C3–H4
barrier: 65.1 kcal/mol
reaction energy: 15.7 kcal/mol

reactant: C1[C@H]2[Si@H:2]([NH2:1])[C@@H:3]12
product: C1C([SiH:2]=[NH:1])[CH2:3]1
bonds: broken N1–H4, Si2–C3; formed C3–H4
barrier: 72.1 kcal/mol
reaction energy: 6.8 kcal/mol